Calculated reactions, lowest barriers found (gas phase, electronic energies; products apart; closed-shell steps only)

Reactant: COC1=NN[C@H](C#N)[C@H]1F
Product: COc1cc(C#N)[nH]n1.F
Barrier: 52.0 ± 0.7 kcal/mol
Reaction energy: -16.6 ± 0.7 kcal/mol

Reactant: COC1=NN[C@H](C#N)[C@H]1F
Product: COC(=C\F)/N=[NH+]/[CH-]C#N
Barrier: 64.5 ± 2.1 kcal/mol
Reaction energy: 36.0 ± 0.7 kcal/mol

Reactant: COC1=NN[C@H](C#N)[C@H]1F
Product: COC1=C(F)C(C#N)[NH2+][N-]1
Barrier: 64.8 ± 0.7 kcal/mol
Reaction energy: 50.1 ± 0.7 kcal/mol

Reactant: COC1=NN[C@H](C#N)[C@H]1F
Product: COC(=C/F)/N=[NH+]/[CH-]C#N
Barrier: 70.5 ± 2.1 kcal/mol
Reaction energy: 36.4 ± 0.7 kcal/mol

Reactant: COC1=NN[C@H](C#N)[C@H]1F
Product: COC1=CC(C#N)N=N1.F
Barrier: 72.0 ± 0.7 kcal/mol
Reaction energy: 14.6 ± 0.7 kcal/mol

Reactant: COC1=NN[C@H](C#N)[C@H]1F
Product: COC1=N[N-][C@H](C#[NH+])[C@H]1F
Barrier: 91.4 ± 0.7 kcal/mol
Reaction energy: 63.3 ± 0.7 kcal/mol

Reactant: COC1=NN[C@H](C#N)[C@H]1F
Product: CO/C(N=N)=C(\F)CC#N
Barrier: 94.1 ± 0.8 kcal/mol
Reaction energy: 23.7 ± 0.7 kcal/mol

Reactant: COC1=NN[C@H](C#N)[C@H]1F
Product: CO[C@H]1N=N[C@H](C#N)[C@H]1F
Barrier: 109.5 ± 2.2 kcal/mol
Reaction energy: 10.9 ± 0.7 kcal/mol


Reactant: CCC/C(N)=N\S
Product: CCCC(=N)NS
Barrier: 44.4 ± 0.5 kcal/mol
Reaction energy: 2.6 ± 0.5 kcal/mol

Reactant: CCC/C(N)=N\S
Product: CCC/C(N)=[NH+]\[S-]
Barrier: 45.7 ± 0.5 kcal/mol
Reaction energy: 5.5 ± 0.5 kcal/mol

Reactant: CCC/C(N)=N\S
Product: CC/C=C(\N)N=[SH2]
Barrier: 60.4 ± 0.5 kcal/mol
Reaction energy: 48.2 ± 0.5 kcal/mol

Reactant: CCC/C(N)=N\S
Product: C=C.C=C(N)NS
Barrier: 67.3 ± 0.5 kcal/mol
Reaction energy: 38.1 ± 0.5 kcal/mol

Reactant: CCC/C(N)=N\S
Product: CC/C=C(\[NH3+])[N-]S
Barrier: 78.2 ± 0.5 kcal/mol
Reaction energy: 52.1 ± 0.5 kcal/mol


Reactant: CC1(CO)CCS1
Product: C/C(=C/O)CCS
Barrier: 58.0 ± 2.1 kcal/mol
Reaction energy: 1.6 ± 0.5 kcal/mol

Reactant: CC1(CO)CCS1
Product: C=C(CO)CCS
Barrier: 58.6 ± 2.1 kcal/mol
Reaction energy: 7.5 ± 0.5 kcal/mol

Reactant: CC1(CO)CCS1
Product: C/C(=C\O)CCS
Barrier: 60.3 ± 2.1 kcal/mol
Reaction energy: 3.0 ± 0.5 kcal/mol

Reactant: CC1(CO)CCS1
Product: CC1(S)CCOC1
Barrier: 62.0 ± 2.1 kcal/mol
Reaction energy: -2.9 ± 0.5 kcal/mol

Reactant: CC1(CO)CCS1
Product: C=C.CC(=S)CO
Barrier: 71.5 ± 0.5 kcal/mol
Reaction energy: 25.5 ± 0.5 kcal/mol

Reactant: CC1(CO)CCS1
Product: C=C(C)CCSO
Barrier: 78.4 ± 2.1 kcal/mol
Reaction energy: 12.2 ± 0.5 kcal/mol

Reactant: CC1(CO)CCS1
Product: C=O.CC1CCS1
Barrier: 93.7 ± 0.5 kcal/mol
Reaction energy: 23.6 ± 0.5 kcal/mol


Reactant: C/C(Cl)=C1/OCCCC1(F)F
Product: C=CCC(F)(F)C(=O)C(C)Cl
Barrier: 60.5 ± 0.8 kcal/mol
Reaction energy: 2.4 ± 0.8 kcal/mol

Reactant: C/C(Cl)=C1/OCCCC1(F)F
Product: C=C(Cl)C1=C(F)CCCO1.F
Barrier: 63.4 ± 0.8 kcal/mol
Reaction energy: 20.3 ± 0.8 kcal/mol

Reactant: C/C(Cl)=C1/OCCCC1(F)F
Product: C/C(Cl)=C\C(F)(F)CCC=O
Barrier: 102.9 ± 0.8 kcal/mol
Reaction energy: -0.5 ± 0.8 kcal/mol


Reactant: NC1CC=C(OCO)S1
Product: C=O.NC1CCC(=O)S1
Barrier: 28.4 ± 0.6 kcal/mol
Reaction energy: -3.7 ± 0.6 kcal/mol

Reactant: NC1CC=C(OCO)S1
Product: N=CC/C=C(\S)OCO
Barrier: 35.5 ± 0.7 kcal/mol
Reaction energy: 18.8 ± 0.6 kcal/mol

Reactant: NC1CC=C(OCO)S1
Product: N[C@H]1C[C@H]1C(=S)OCO
Barrier: 36.9 ± 0.6 kcal/mol
Reaction energy: 10.4 ± 0.6 kcal/mol

Reactant: NC1CC=C(OCO)S1
Product: N=CCCC(=S)OCO
Barrier: 40.5 ± 0.6 kcal/mol
Reaction energy: 2.4 ± 0.6 kcal/mol

Reactant: NC1CC=C(OCO)S1
Product: C=O.NC1CC=C(O)S1
Barrier: 50.8 ± 0.6 kcal/mol
Reaction energy: 18.4 ± 0.6 kcal/mol


Reactant: C/C=N/O/C=N/C
Product: CC#N.CNC=O
Barrier: 32.0 ± 0.5 kcal/mol
Reaction energy: -46.0 ± 0.5 kcal/mol

Reactant: C/C=N/O/C=N/C
Product: C=C[N-]O/C=[NH+]/C
Barrier: 55.0 ± 0.5 kcal/mol
Reaction energy: 32.0 ± 0.5 kcal/mol

Reactant: C/C=N/O/C=N/C
Product: C=CNO/C=N/C
Barrier: 70.8 ± 0.5 kcal/mol
Reaction energy: 11.8 ± 0.5 kcal/mol